Computed reactant, transition state and product (gas phase, electronic energies; ±0.03 eV)

CS[C@H]1OC(C)(C)[C@@](C)(N)S1 → C=C(C)[C@@](C)(N)S[C@H](O)SC

Start (Å)
C -0.88 -2.55 -2.74
S -1.63 -2.23 -1.13
C -0.16 -1.66 -0.25
O 0.36 -0.50 -0.87
C 0.64 0.57 0.05
C 0.67 1.84 -0.78
C 2.00 0.36 0.71
C -0.54 0.54 1.06
C -0.29 1.32 2.34
N -1.73 1.04 0.42
S -0.62 -1.27 1.46
H -1.68 -2.86 -3.40
H -0.41 -1.65 -3.12
H -0.15 -3.35 -2.67
H 0.59 -2.45 -0.25
H 1.52 1.80 -1.46
H 0.78 2.71 -0.14
H -0.25 1.95 -1.36
H 2.73 0.21 -0.08
H 2.29 1.23 1.28
H 2.00 -0.52 1.36
H -0.15 2.37 2.10
H -1.17 1.24 2.99
H 0.57 0.94 2.88
H -1.93 0.49 -0.41
H -2.52 0.91 1.04

Saddle point (Å), 2.64 eV above the start
C -0.88 -2.43 -2.86
S -1.53 -2.06 -1.22
C 0.08 -1.75 -0.39
O 0.80 -0.80 -0.98
C 0.76 0.99 0.39
C 0.62 2.07 -0.62
C 2.05 0.58 0.79
C -0.48 0.49 1.10
C -0.52 1.15 2.48
N -1.66 0.88 0.37
S -0.31 -1.33 1.40
H -1.73 -2.57 -3.52
H -0.27 -1.60 -3.20
H -0.29 -3.35 -2.84
H 0.59 -2.72 -0.31
H 1.56 2.23 -1.14
H 0.35 2.99 -0.08
H -0.18 1.88 -1.32
H 1.84 -0.28 -0.10
H 2.87 1.22 0.49
H 2.14 0.03 1.71
H -0.59 2.23 2.36
H -1.40 0.80 3.02
H 0.37 0.91 3.06
H -1.73 0.33 -0.48
H -2.47 0.63 0.92

Product (Å), 0.77 eV from the start
C -1.29 -3.01 -2.54
S -1.70 -2.23 -0.97
C -0.03 -1.84 -0.41
O 0.58 -0.98 -1.34
C 1.03 1.29 0.53
C 0.90 2.59 -0.21
C 2.23 0.80 0.84
C -0.28 0.64 0.98
C -0.65 1.20 2.35
N -1.33 0.98 0.05
S -0.10 -1.19 1.28
H -2.23 -3.30 -3.01
H -0.76 -2.31 -3.19
H -0.68 -3.90 -2.38
H 0.52 -2.78 -0.33
H 1.87 3.05 -0.34
H 0.24 3.28 0.32
H 0.45 2.44 -1.19
H 1.36 -0.59 -0.93
H 3.13 1.34 0.57
H 2.35 -0.13 1.38
H -0.68 2.29 2.30
H -1.63 0.83 2.65
H 0.08 0.90 3.10
H -1.16 0.55 -0.85
H -2.21 0.60 0.38

Bond lengths, start to saddle to product (Å; atoms in order): O4-C5 1.44, 2.25, 2.98; C7-H19 1.09, 1.25, 2.41; O4-H19 2.59, 1.45, 0.97